Easiest reactions found, calculated (gas phase, no zero-point energy; products apart; ±0.7 kcal/mol)

product, barrier, reaction energy (kcal/mol)

# C=C(C)C(C)(NC)C(N)N
C=C(C)C(C)(C=N)NC.N	53.8	11.7  (loss of ammonia)
CN[C@@]1(C)[C@@H](N)NC1(C)C	71.5	1.6